Calculated reactions, lowest barriers found (gas phase, electronic energies; products apart; from a machine-learned potential, ±0.5 kcal/mol)

Start: CC1OCO1
  C=O.CC=O   activation energy 39 kcal/mol, ΔE = 0 kcal/mol  (retro-[2+2] cycloaddition)